Isomers, calculated energies in kcal/mol (gas phase, electronic energies; best shapes found; ±0.6 kcal/mol)

isomer,energy
C=C1N[C@H]2COCS[C@@]12N,0
NC1=C2CNC1COCS2,1
NC1=C2C[C@@H](OCS2)[C@@H]1N,2
C#C[C@]1(N)SCOC[C@@H]1N,6
C#C/C(N)=C(/N)COCS,15
C=C=C(N)SCOCC=N,23
C#CC(=N)C(N)COCS,23
C=C=C(N)SCO/C=C/N,26

isomer,energy
C1CONCN1,0
C=NOCCN,3
[CH]NOCCN,43

isomer,energy
O=C=C/C([SiH3])=C\O,0
O=C=C/C([SiH3])=C/O,3
OC1O[C]C=C1[SiH3],39

isomer,energy
CCC1=CC=C(N)C1,0
CCC#CCC(C)=N,26
C=C(N)CC#CCC,30
C=C(N)C1C=C1CC,49
CC=C=C1CC1(C)N,51
[CH-]=C([NH3+])CC#CCC,99

isomer,energy
CC1=C[C@@H]2CC[C@H]1C2,0
CC1=CCCCC=C1,5
C[C@]12C=CCC[C@H]1C2,10
C=C/C=C(\C)CC=C,23

isomer,energy
C/C(F)=C1/CCC=C1Cl,0
C=C(F)C1=C(Cl)CCC1,2
FC1=C2CCCC2(Cl)C1,19
C=C(F)C1(C(=C)Cl)CC1,28